Calculated reactions, lowest barriers found (gas phase, electronic energies; products apart; ±3 kJ/mol)

C=C[S+](C)O[BH2-]O

| product | reaction energy (kJ/mol) | barrier (kJ/mol) | kind |
|---|---|---|---|
| C[CH-][S+](C)OBO | -141 | 60 | [1,5] hydrogen shift |
| CSCCOBO | -295 | 219 |  |
| BO.C=[C-][S+](C)O | +189 | 227 |  |
| CC1O[BH2-]O[S+]1C | -79 | 235 |  |

O=C(O)Cc1cccs1

| product | reaction energy (kJ/mol) | barrier (kJ/mol) | kind |
|---|---|---|---|
| C=C1CC=CS1.O=C=O | +56 | 192 | loss of carbon dioxide |
| C=C1C=CCS1.O=C=O | +38 | 268 | loss of carbon dioxide |
| O=C1C[C@@H]2SC=C[C@H]2O1 | +107 | 290 |  |
| O=C(O)/C=C\C=C/C=S | +136 | 292 |  |
| OC(O)=Cc1cccs1 | +83 | 294 | [1,3] hydrogen shift |
| Cc1cccs1.O=C=O | -31 | 311 | loss of carbon dioxide |
| O[C@@H]1C=C2SC=C[C@@H]2O1 | +178 | 351 |  |
| O=C(O)/C=C1/C=CCS1 | +34 | 403 | [1,5] hydrogen shift |